Calculated relative energies of isomers, kJ/mol (electronic energies, gas phase; best shapes found; machine-learned potential, ±3 kJ/mol)

| isomer | energy |
|---|---|
| C/C(=N\CN)OCC=O | 0 |
| C=C(/N=C/N)OCCO | 11 |
| C/C(=N/CN)OCC=O | 18 |
| NC/N=C1\COCCO1 | 34 |
| C=C1OCCON1CN | 181 |

---

| isomer | energy |
|---|---|
| C=C(C)C(=C)C(C)F | 0 |
| C=C(C)C(C)C(=C)F | 10 |
| CC1=C(C(C)F)CC1 | 28 |
| C=C(C)[C@]1(C)C[C@H]1F | 49 |

---

| isomer | energy |
|---|---|
| C=C=C(C)/C=C1/CC(C)CS1 | 0 |
| C=C1C/C1=C\[C@H]1C[C@H](C)CS1 | 86 |
| C=C1C(C)=C1[C@H]1C[C@@H](C)CS1 | 94 |
| C=C=C(C)/C=C(/C)S/C=C/C | 94 |

---

| isomer | energy |
|---|---|
| CC[C@]1(C)C(=C=NN)[C@H]1C | 0 |
| C=C(CC)C(C)C#CNN | 9 |
| CC[C@]12CC(NN)=C1[C@H]2C | 113 |